Calculated reactions, lowest barriers found (gas phase, no zero-point energy; products apart; from a machine-learned potential)

From C[C@H]1CP[C@@]1(C)N

| product | barrier (kcal/mol) | reaction energy (kcal/mol) |
|---|---|---|
| CC(=N)C(C)CP | 42.2 ± 0.5 | -1.5 ± 0.5 |
| C[C@H]1C[C@@]1(C)PN | 80.3 ± 0.6 | -0.5 ± 0.5 |
| C.CC1CP=C1N | 88.1 ± 0.5 | 10.2 ± 0.5 |
| CCCPC(C)=N | 93.7 ± 0.5 | -1.3 ± 0.5 |

From CCC1C=NC1

| product | barrier (kcal/mol) | reaction energy (kcal/mol) |
|---|---|---|
| C=N/C=C/CC | 34.2 ± 0.4 | -6.2 ± 0.4 |
| C#N.C=CCC | 52.8 ± 2.1 | -0.5 ± 0.4 |